Computed reactions, easiest found (gas phase, electronic energies; products apart; closed-shell steps only)

**CC(C)(C)C(N)(C#N)CCCO**
- C=CCC(N)(C#N)C(C)(C)C.O: Ea = 70.8 ± 0.8 kcal/mol; ΔE 10.7 ± 0.8 kcal/mol
- C=O.CCC(N)(C#N)C(C)(C)C: Ea = 95.6 ± 0.8 kcal/mol; ΔE 18.8 ± 0.8 kcal/mol

**C=N/C(O)=N\C(=C)C(=C)C**
- C=C(C)C1=NC(O)=NCC1: Ea = 20.7 ± 0.7 kcal/mol; ΔE -27.0 ± 0.7 kcal/mol
- C=C1N2C(O)=NCCC12C: Ea = 31.6 ± 0.7 kcal/mol; ΔE 0.8 ± 0.7 kcal/mol
- C=NC(=O)NC(=C)C(=C)C: Ea = 35.5 ± 0.7 kcal/mol; ΔE -16.7 ± 0.7 kcal/mol

**CC1ON(C)OCN1O**
- C=NOCN(O)C(C)O: Ea = 52.4 ± 0.7 kcal/mol; ΔE -21.9 ± 0.6 kcal/mol
- CC1N=CON(C)O1.O: Ea = 69.1 ± 0.6 kcal/mol; ΔE -32.6 ± 0.7 kcal/mol
- CN1OCNC(C)(O)O1: Ea = 75.4 ± 0.6 kcal/mol; ΔE -44.1 ± 0.6 kcal/mol
- CON(C)OC(C)N=O: Ea = 111.9 ± 0.7 kcal/mol; ΔE 22.6 ± 0.6 kcal/mol

**CC(=N)SCO**
- C=O.CC(N)=S: Ea = 39.9 ± 0.4 kcal/mol; ΔE 13.0 ± 0.4 kcal/mol
- C=O.CC(=N)S: Ea = 54.5 ± 0.4 kcal/mol; ΔE 23.1 ± 0.4 kcal/mol
- C=C(N)SCO: Ea = 68.4 ± 0.4 kcal/mol; ΔE 10.5 ± 0.4 kcal/mol